Easiest reactions found, calculated (gas phase, electronic energies; products apart; closed-shell steps only)

**CC(=O)C/C=C(/C)O**
1. CC(=O)[C@H]1C[C@@]1(C)O; barrier 0.88 ± 0.01 eV; ΔE 0.40 ± 0.01 eV
2. CC1=CCC(C)(O)O1; barrier 1.81 ± 0.01 eV; ΔE -0.06 ± 0.01 eV
3. C=C(O)CCC(C)=O; barrier 2.61 ± 0.01 eV; ΔE 0.11 ± 0.01 eV
4. CC(=O)CCC(C)=O; barrier 2.76 ± 0.01 eV; ΔE -0.38 ± 0.01 eV
5. C=CC(C)=O.CC=O; barrier 2.78 ± 0.02 eV; ΔE 1.00 ± 0.01 eV
6. C=C(O)C/C=C(/C)O; barrier 3.20 ± 0.02 eV; ΔE 0.58 ± 0.01 eV
7. C=C=O.C=CC(C)O; barrier 3.56 ± 0.01 eV; ΔE 1.66 ± 0.01 eV

**C/C(O)=C/P(C)C**
1. C.C/P=C/C(C)=O; barrier 2.45 ± 0.02 eV; ΔE 0.82 ± 0.02 eV
2. CC(=O)CP(C)C; barrier 2.53 ± 0.02 eV; ΔE -0.27 ± 0.02 eV
3. C=C=CP(C)C.O; barrier 3.81 ± 0.02 eV; ΔE 1.47 ± 0.02 eV
4. C.CP(C)C=C=O; barrier 4.08 ± 0.02 eV; ΔE 0.65 ± 0.02 eV

**NC/C=C(\O)CCCO**
1. NCCC(=O)CCCO; barrier 1.87 ± 0.03 eV; ΔE -0.32 ± 0.03 eV
2. C=C(O)CCN.C=CO; barrier 2.92 ± 0.03 eV; ΔE 1.06 ± 0.03 eV
3. C=C/C(O)=C\CCO.N; barrier 3.17 ± 0.03 eV; ΔE 0.79 ± 0.03 eV
4. [NH3+]C/[C-]=C(\O)CCCO; barrier 3.27 ± 0.03 eV; ΔE 2.75 ± 0.03 eV
5. C=CC/C(O)=C/CN.O; barrier 3.39 ± 0.03 eV; ΔE 0.56 ± 0.03 eV
6. NCC=C=CCCO.O; barrier 3.93 ± 0.03 eV; ΔE 1.48 ± 0.03 eV
7. C=O.CC/C(O)=C/CN; barrier 4.38 ± 0.03 eV; ΔE 0.79 ± 0.03 eV

**C=C(O)CCC#N**
1. C=C=NCC(=C)O; barrier 2.47 ± 0.02 eV; ΔE 1.38 ± 0.02 eV
2. CC(=O)CCC#N; barrier 2.53 ± 0.02 eV; ΔE -0.50 ± 0.02 eV
3. C=C1CCC(=N)O1; barrier 2.78 ± 0.02 eV; ΔE -0.06 ± 0.02 eV
4. N=C1CCC(=O)C1; barrier 2.86 ± 0.02 eV; ΔE -0.34 ± 0.02 eV
5. C=C=CCC#N.O; barrier 3.62 ± 0.02 eV; ΔE 1.37 ± 0.02 eV
6. C#CCCC#N.O; barrier 3.67 ± 0.02 eV; ΔE 1.35 ± 0.02 eV
7. N#C[C@@H]1C[C@H](O)C1; barrier 3.73 ± 0.09 eV; ΔE 0.36 ± 0.02 eV
8. C=C=O.CCC#N; barrier 4.11 ± 0.02 eV; ΔE 0.70 ± 0.02 eV
9. C=C(O)CC=C=N; barrier 4.19 ± 0.02 eV; ΔE 1.19 ± 0.02 eV

**COc1ccc(/C=C(\C)O)cc1**
1. C.COc1ccc(C=C=O)cc1; barrier 3.99 ± 0.02 eV; ΔE 0.65 ± 0.02 eV

**O=C(O)/C=C(\O)CS**
1. O.O=C=CC(=O)CS; barrier 1.40 ± 0.02 eV; ΔE 1.44 ± 0.02 eV
2. OC(O)=CC1(O)CS1; barrier 2.11 ± 0.03 eV; ΔE 1.37 ± 0.02 eV
3. O=C(O)CC1(O)CS1; barrier 2.54 ± 0.02 eV; ΔE 0.47 ± 0.02 eV
4. C=C(O)CS.O=C=O; barrier 3.14 ± 0.02 eV; ΔE 0.26 ± 0.02 eV
5. OC(O)=C=C(O)CS; barrier 3.64 ± 0.02 eV; ΔE 2.27 ± 0.02 eV

**CC(C)C/C(O)=C/c1ccncc1**
1. CC(C)CC(=O)/C=C1/C=CN=CC1; barrier 1.59 ± 0.04 eV; ΔE 0.78 ± 0.04 eV
2. C=C(O)Cc1ccncc1.C=CC; barrier 2.80 ± 0.04 eV; ΔE 1.23 ± 0.04 eV

**CC(=O)CC/C(O)=C/C(N)=O**
1. CC(=O)CC/C(O)=C/C(=N)O; barrier 2.01 ± 0.03 eV; ΔE 0.74 ± 0.03 eV
2. CC(=O)C/C=C(O)/C=C(/N)O; barrier 3.25 ± 0.03 eV; ΔE 1.03 ± 0.03 eV
3. CC(=O)CCC(O)=C=C=O.N; barrier 3.74 ± 0.03 eV; ΔE 2.33 ± 0.03 eV